Calculated reaction energies (gas phase, electronic energies; products apart, ions in contact; closed-shell steps only; machine-learned potential, ±0.6 kcal/mol)

CN/C(=C\C(C)F)PC

| product | reaction energy (kcal/mol) |
|---|---|
| C/C=C/C(=N/C)PC.F | 9.8 |
| C[NH2+]/C(=C\C(C)F)[P-]C | 32.3 |
| CN/C(CC(C)F)=P/C | -7.2 |
| CC=C=C(NC)PC.F | 25.0 |

* * *

CC1CCOC(C)(C)C1=O

| product | reaction energy (kcal/mol) |
|---|---|
| C=C(C)C(=O)C(C)CCO | 11.8 |
| CC(C)=C(O)C(C)CC=O | 14.8 |
| CC1C[CH-][OH+]C(C)(C)C1=O | 83.2 |

* * *

C=C(O)/C=C1/OCC(F)O1

| product | reaction energy (kcal/mol) |
|---|---|
| CC(=O)/C=C1/OCC(F)O1 | -12.9 |
| C=C1OCC(F)O1.C=C=O | 19.0 |
| C=C=C=C1OCC(F)O1.O | 42.3 |

* * *

CC=C=C([SiH3])CC

| product | reaction energy (kcal/mol) |
|---|---|
| C=C.CCC#C[SiH3] | 21.0 |
| C=CC#CCC.[SiH4] | 31.8 |
| CCCCC#C[SiH3] | -4.8 |

* * *

CC#CC/C(Br)=C/N

| product | reaction energy (kcal/mol) |
|---|---|
| C/C=C1\CC1(Br)C=N | 7.2 |
| Br.CC#CC=C=CN | 35.5 |
| C=C=C1CC1(Br)CN | 24.4 |
| CC#CCC(Br)C=N | 1.1 |
| CC#C/C=C\C=[NH2+].[Br-] | 5.0 |
| CC1=CC1/C(Br)=C/N | 18.1 |

* * *

SC1=CNCCN1CBr

| product | reaction energy (kcal/mol) |
|---|---|
| [S-]C1=CNCC[NH+]1CBr | 27.4 |
| S=C1CNCCN1CBr | -7.8 |
| C=C.N=C/C(S)=N/CBr | 34.6 |
| C=CN(CBr)/C(S)=C\N | 12.5 |
| C=CNC/C(S)=N/CBr | 14.8 |
| [CH2-]/[N+](CBr)=C(S)\C=N/C | 52.5 |

* * *

COC(C=N)PCl

| product | reaction energy (kcal/mol) |
|---|---|
| COPC(Cl)C=N | -1.6 |
| CO.N=C/C=P\Cl | 7.0 |
| CO.N=C/C=P/Cl | 7.7 |
| C=O.N/C=C/PCl | 3.7 |
| CO/C(=C/N)PCl | -1.1 |
| COC(=P)C=N.Cl | 24.0 |

* * *

CC1(C)SC(CS)C1(C)C

| product | reaction energy (kcal/mol) |
|---|---|
| C=C(C)C(C)(C)C(S)CS | 10.9 |
| CC(C)(S)C(C)(C)/C=C/S | 8.7 |
| CC(C)=C(C)C.S=CCS | 30.0 |
| C=C(C)C(CS)SC(C)C | 8.2 |